Lowest calculated barriers found (electronic energies, gas phase; reactants and products apart; closed-shell steps only; from a machine-learned potential, ±0.5 kcal/mol)

CCSC(CC)=C1CC1

| product | reaction energy (kcal/mol) | barrier (kcal/mol) |
|---|---|---|
| C=C.CCC(=S)C1CC1 | 10.4 | 44.4 |

C=C=NN=C=O.N=CC(N)(O)Cl

| product | reaction energy (kcal/mol) | barrier (kcal/mol) |
|---|---|---|
| C=C=N/N=C(/O)OC(N)(Cl)C=N | -2.6 | 38.9 |
| N=CC(N)(Cl)OC/C=N\N=C=O | -24.3 | 59.2 |

C[C@@H]1NCN[C@@H]1N

| product | reaction energy (kcal/mol) | barrier (kcal/mol) |
|---|---|---|
| CC(C=N)NCN | 10.7 | 57.1 |
| CC1C=NCN1.N | 9.4 | 59.7 |
| C=N[C@H](N)[C@H](C)N | 7.1 | 61.8 |
| C=NC(C)C(N)N | 7.3 | 65.3 |
| C=CC(N)NCN | 14.4 | 73.5 |
| CCNCNC=N | 3.0 | 83.5 |